Computed reactant, transition state and product (electronic energies, gas phase; machine-learned potential, ±0.6 kcal/mol)

N/C(CNO)=C(/P)C(F)=S → F.N=C(CNO)C(P)=C=S (loss of hydrogen fluoride)

Reactant (Å):
N -1.6 -0.1 -0.7
C -0.4 -0.1 -0.1
C 0.4 1.2 -0.3
N -0.1 1.9 -1.4
O 0.5 3.2 -1.4
C 0.2 -1.2 0.6
P 1.8 -1.0 1.4
C -0.5 -2.5 0.8
F -1.7 -2.5 0.2
S -0.0 -3.7 1.7
H -1.8 0.7 -1.1
H -2.2 -0.9 -0.6
H 1.5 1.0 -0.3
H 0.2 1.8 0.6
H 0.3 1.4 -2.3
H -0.2 3.8 -1.4
H 2.4 -2.2 1.1
H 1.5 -1.4 2.7

Transition state (Å), 23.9 kcal/mol above it:
N -1.5 -0.2 -0.7
C -0.3 -0.1 -0.1
C 0.4 1.2 -0.3
N -0.2 1.9 -1.4
O 0.5 3.2 -1.5
C 0.2 -1.2 0.7
P 1.8 -0.9 1.5
C -0.3 -2.4 1.0
F -2.1 -2.4 0.0
S -0.3 -3.8 1.7
H -1.8 0.6 -1.2
H -2.0 -1.3 -0.5
H 1.5 0.9 -0.5
H 0.4 1.8 0.6
H 0.1 1.5 -2.3
H -0.2 3.8 -1.4
H 2.5 -2.1 1.2
H 1.5 -1.3 2.8

Product (Å), at 10.7 kcal/mol:
N -1.4 -0.4 -0.6
C -0.2 -0.1 -0.1
C 0.5 1.2 -0.3
N -0.2 1.9 -1.4
O 0.4 3.2 -1.5
C 0.5 -1.1 0.8
P 2.1 -0.7 1.6
C -0.0 -2.3 1.1
F -3.0 -2.5 -0.4
S -0.6 -3.7 1.4
H -1.7 0.3 -1.1
H -2.4 -1.8 -0.5
H 1.5 1.0 -0.6
H 0.4 1.8 0.6
H 0.0 1.4 -2.3
H -0.3 3.8 -1.5
H 2.8 -1.8 1.3
H 1.8 -1.1 2.9

Bond lengths, start to saddle to product (Å; atoms in order): N1–H12 1.00, 1.16, 1.67; C8–F9 1.37, 2.04, 3.33; F9–H12 1.88, 1.22, 0.95


O=C1NCCC(F)O1 → OC1=NCCC(F)O1 ([1,3] hydrogen shift)

Reactant (Å):
O 0.7 -0.7 2.7
C 0.4 -0.4 1.6
N 0.7 -1.1 0.5
C 0.3 -0.8 -0.9
C 0.0 0.7 -1.0
C -0.9 1.1 0.2
F -2.1 0.4 0.0
O -0.3 0.8 1.4
H 1.2 -2.0 0.7
H 1.1 -1.1 -1.6
H -0.6 -1.4 -1.2
H 0.9 1.3 -0.9
H -0.5 0.9 -1.9
H -1.1 2.1 0.2

Transition state (Å), 47.7 kcal/mol above it:
O 0.9 -0.9 2.5
C 0.4 -0.4 1.4
N 0.7 -1.1 0.4
C 0.3 -0.8 -1.0
C 0.0 0.7 -1.0
C -0.9 1.1 0.1
F -2.1 0.4 0.0
O -0.3 0.7 1.4
H 1.2 -1.7 1.5
H 1.1 -1.1 -1.7
H -0.6 -1.4 -1.3
H 0.9 1.3 -0.9
H -0.5 1.0 -1.9
H -1.1 2.1 0.2

Product (Å), at 12.7 kcal/mol:
O 0.8 -0.9 2.5
C 0.5 -0.5 1.2
N 0.7 -1.2 0.2
C 0.3 -0.8 -1.1
C -0.0 0.7 -1.1
C -0.9 1.0 0.1
F -2.1 0.4 0.0
O -0.3 0.6 1.3
H 1.3 -1.7 2.4
H 1.0 -1.0 -1.8
H -0.6 -1.3 -1.3
H 0.9 1.3 -1.0
H -0.6 1.0 -2.0
H -1.1 2.1 0.3

Bond lengths, start to saddle to product (Å; atoms in order): N3–H9 1.00, 1.33, 2.28; O1–H9 2.43, 1.33, 0.96